Calculated start, saddle point and product (gas phase, no zero-point energy; machine-learned potential, ±0.4 kcal/mol)

C=C([SiH3])/C=C/C → CC1C=C([SiH3])C1 (ring closure (ring of 4))

16
reactant, positions in Å
C 0.236 -0.794 1.860
C -0.513 -0.356 0.835
Si -2.316 0.036 1.102
C 0.053 -0.177 -0.514
C 1.252 0.363 -0.760
C 1.832 0.542 -2.126
H 1.272 -1.079 1.718
H -0.170 -0.890 2.858
H -3.150 -0.823 0.236
H -2.662 -0.204 2.516
H -2.604 1.442 0.753
H -0.566 -0.473 -1.355
H 1.845 0.709 0.079
H 2.767 -0.012 -2.225
H 2.062 1.591 -2.317
H 1.145 0.193 -2.893

16
transition state, 42.0 kcal/mol above the reactant
C 0.364 -0.605 1.128
C -0.805 -0.133 0.439
Si -2.527 -0.014 1.120
C -0.280 0.261 -0.775
C 1.112 0.471 -0.540
C 2.191 0.173 -1.539
H 0.893 -1.445 0.704
H 0.508 -0.476 2.199
H -3.426 -0.963 0.431
H -2.487 -0.356 2.556
H -3.092 1.341 0.964
H -0.763 0.322 -1.744
H 1.355 1.215 0.205
H 2.990 -0.407 -1.077
H 2.643 1.089 -1.922
H 1.805 -0.405 -2.378

16
product, 7.4 kcal/mol relative to the reactant
C 0.582 -0.491 0.816
C -0.782 0.063 0.399
Si -2.533 -0.295 0.866
C -0.228 0.942 -0.461
C 1.202 0.538 -0.183
C 1.991 -0.044 -1.340
H 0.760 -1.532 0.542
H 0.848 -0.345 1.862
H -2.876 -1.703 0.576
H -2.750 -0.066 2.309
H -3.425 0.591 0.093
H -0.659 1.684 -1.122
H 1.781 1.316 0.321
H 2.932 -0.471 -0.995
H 2.218 0.718 -2.085
H 1.418 -0.833 -1.829

Changing bonds at start, saddle and product (Å; atoms numbered as listed): C1-C5 3.04, 2.12, 1.56